Isomers, calculated energies in eV (electronic energies, gas phase; best shapes found; ±0.03 eV)

C=C/C=C(\Cl)C=C < C=C/C=C\C(=C)Cl < C=C[C@@H]1[C@H]2C[C@]12Cl
0.00, 0.18, 1.56

---

CNCC(=O)CC(=O)ON < CN1CC(=O)CC1(O)ON < CN(C)C(O)(C=C=O)ON < C=C(O)N(C)CC(=O)[NH2+][O-]
0.00, 0.08, 1.15, 1.44

---

C[C@@H](S[C@H](N)O)C(N)=O < C[C@H]1S[C@@H](O)N[C@@]1(N)O < C[C@@H](S[C@H](N)O)C(=N)O
0.00, 0.20, 0.52